Easiest reactions found, calculated (gas phase, no zero-point energy; products apart; closed-shell steps only)

C=C1[C]N(C(C)O)O1
* C=C=O.[C-]#[N+]C(C)O, barrier 9.2 ± 0.6 kcal/mol   ΔE = -59.2 ± 0.6 kcal/mol
* C=C1C=NC(C)(O)O1, barrier 54.9 ± 0.7 kcal/mol   ΔE = -101.5 ± 0.6 kcal/mol


CC/C(N)=C(/C)[C@H]1P[C@H]1CO
* CC/C(N)=C(/C)CC(=P)CO, barrier 53.6 ± 0.8 kcal/mol   ΔE = 1.6 ± 0.8 kcal/mol


C=C([C@H](C)Br)[C@](S)(CC)SC
* C=C(C(=S)CC)C(C)Br.CS, barrier 44.0 ± 0.8 kcal/mol   ΔE = 16.3 ± 0.8 kcal/mol
* C=C(C(=S)SC)C(C)Br.CC, barrier 79.8 ± 0.8 kcal/mol   ΔE = 7.0 ± 0.8 kcal/mol


CC1=NC(F)OC1
* Cc1cocn1.F, barrier 53.3 ± 0.5 kcal/mol   ΔE = 2.2 ± 0.5 kcal/mol
* CC(C=O)/N=C\F, barrier 61.9 ± 0.5 kcal/mol   ΔE = 12.6 ± 0.5 kcal/mol
* CC(C=O)/N=C/F, barrier 66.0 ± 0.5 kcal/mol   ΔE = 13.4 ± 0.5 kcal/mol
* C=C1COC(F)N1, barrier 75.6 ± 0.5 kcal/mol   ΔE = 7.2 ± 0.5 kcal/mol
* CC(=C/O)/N=C\F, barrier 78.6 ± 0.5 kcal/mol   ΔE = 13.5 ± 0.5 kcal/mol
* C=C(C)NC(=O)F, barrier 84.5 ± 2.1 kcal/mol   ΔE = -13.5 ± 0.5 kcal/mol


C/N=C(\C)C(F)COC
* CN/C(C)=C(/F)COC, barrier 62.4 ± 0.7 kcal/mol   ΔE = 5.8 ± 0.6 kcal/mol
* C/N=C(\C)C(C)F.C=O, barrier 89.2 ± 2.1 kcal/mol   ΔE = 7.2 ± 0.6 kcal/mol
* CC/C(=N\C)C(F)CO, barrier 97.2 ± 2.1 kcal/mol   ΔE = -10.7 ± 0.6 kcal/mol


CC(C)CC(C)(CO)OCS
* C=S.CC(C)CC(C)(O)CO, barrier 42.6 ± 0.8 kcal/mol   ΔE = 15.5 ± 0.8 kcal/mol
* CC(C)CC1(C)CSCO1.O, barrier 65.3 ± 0.8 kcal/mol   ΔE = -9.2 ± 0.8 kcal/mol
* C=C(C)CC(C)(C)OCS.O, barrier 103.0 ± 0.8 kcal/mol   ΔE = 7.9 ± 0.8 kcal/mol


C/C=C/C(OCC)=C(/C)O
* CC/C=C(/OCC)C(C)=O, barrier 28.1 ± 0.4 kcal/mol   ΔE = -10.2 ± 0.4 kcal/mol
* CCO[C@]1(C(C)=O)C[C@@H]1C, barrier 63.2 ± 2.1 kcal/mol   ΔE = -3.9 ± 0.4 kcal/mol
* CCO[C@]1(C(C)=O)C[C@H]1C, barrier 63.3 ± 2.0 kcal/mol   ΔE = -3.5 ± 0.4 kcal/mol
* C/C=C/[C-](/[O+]=C/C)C(C)O, barrier 75.4 ± 2.0 kcal/mol   ΔE = 45.5 ± 2.0 kcal/mol
* CC=C=C=C(C)O.CCO, barrier 83.8 ± 0.4 kcal/mol   ΔE = 37.2 ± 0.4 kcal/mol


C[C@H](Cl)[C@](C)(F)[C@@H](F)CN
* C=C[C@](C)(F)[C@@H](F)CN.Cl, barrier 60.0 ± 0.7 kcal/mol   ΔE = 20.2 ± 0.7 kcal/mol
* C=C([C@@H](F)CN)[C@H](C)Cl.F, barrier 60.1 ± 0.7 kcal/mol   ΔE = 17.8 ± 0.7 kcal/mol
* C[C@H](Cl)[C@](C)(F)/C=C/N.F, barrier 64.1 ± 0.7 kcal/mol   ΔE = 8.8 ± 0.7 kcal/mol
* C/C(Cl)=C(\C)C(F)CN.F, barrier 70.2 ± 0.7 kcal/mol   ΔE = 14.6 ± 0.7 kcal/mol
* C[C@H](Cl)C(F)(F)[C@H](C)CN, barrier 84.8 ± 0.7 kcal/mol   ΔE = -5.7 ± 0.7 kcal/mol